Isomers, calculated energies in kcal/mol (gas phase, no zero-point energy; best shapes found; ±0.6 kcal/mol)

isomer,energy
C/C=C(O)\C=C/N=N,0
C[C@H]1C[C@H](N=N)C1=O,0
C[C@@H]1C(=O)[C@H]1/C=N/N,15
CC1=CC1(O)/C=N\N,30
C[C@H]1[C@@H]2[C@H](N=N)[C@@]21O,36

isomer,energy
C=C(NC)C(=O)CC,0
C/C=C(O)\C(C)=N/C,13
C=C(NC)/C(O)=C\C,15
C=C/C(O)=C(\C)NC,15

isomer,energy
C[C@]12C[C@@]1(C)OCCN2,0
C=CO[C@]1(C)C[C@]1(C)N,9
C=CO[C@]1(C)[CH-][C@]1(C)[NH3+],69
C=C[OH+][C-](C)CC(C)=N,70

isomer,energy
CO[C@H]1OC[C@H](C)[C@H]1SC,0
CO/C=C(/SC)C(C)CO,15
COC[C@]1(SC)OC[C@H]1C,24